Loss of water, calculated reaction energy and barrier (gas phase, no zero-point energy; products apart; closed-shell steps only; from a machine-learned potential)

(reaction energy, barrier; kJ/mol)
- C[C@H](/C=N/O)[C@@H](F)NN → C[C@H](C#N)[C@@H](F)NN.O: -132 ± 3, 283 ± 3
- CCN1C=CCC(C(C)O)=N1 → C=CC1=NN(CC)C=CC1.O: 55 ± 3, 294 ± 3
- C[C@H]1N[C@H](O)[C@@H](SN)O1 → C[C@H]1N=C[C@@H](SN)O1.O: 35 ± 3, 231 ± 3
- C=C(O)C(C)(Cl)CF → C#CC(C)(Cl)CF.O: 133 ± 2, 340 ± 2
- N[C@H](O)[C@H](N)C(=O)O → N=CC(N)C(=O)O.O: 77 ± 2, 260 ± 2
- CC[C@H](O)O[C@@H](S)CC → C/C=C/OC(S)CC.O: 89 ± 3, 288 ± 3
- CCC(O)(CC=N)NC → CC/C(=C\C=N)NC.O: 37 ± 3, 231 ± 3
- C=CC1(OO)CC1 → C=CC(=O)C=C.O: -277 ± 1, 110 ± 8